Calculated relative energies of isomers, kJ/mol (gas phase, electronic energies; best shapes found; from a machine-learned potential, ±2 kJ/mol)

C=C(C)C(=N)NSC  0
CSNC1=C(C)CN1  109
CS[N-]C1=C(C)C[NH2+]1  217